Easiest reactions found, calculated (electronic energies, gas phase; reactants and products apart; from a machine-learned potential)

From C=C=C=C(P)Br.CCOC(N)=S
→ CCO[C@@]1(N)SCC#C[C@@]1(P)Br: barrier 33.7 ± 0.9 kcal/mol, ΔE 12.6 ± 0.9 kcal/mol  ([4+2] cycloaddition)
→ C#C/C(=C(\P)Br)C(N)(S)OCC: barrier 43.8 ± 0.8 kcal/mol, ΔE -0.5 ± 0.9 kcal/mol  (addition)
→ CC#CC(P)(Br)NC(=S)OCC: barrier 54.0 ± 0.9 kcal/mol, ΔE -22.3 ± 0.8 kcal/mol  (addition)
From CC(S)(Cl)C=N.CC1(C)C=CS1
→ CC1(C)C[C@@H](S[C@](C)(Cl)C=N)S1: barrier 33.1 ± 0.9 kcal/mol, ΔE -27.5 ± 0.8 kcal/mol  (addition)
From CC(O)(S)CC=C(P)P
→ CC(=S)CC=C(P)P.O: barrier 40.0 ± 0.6 kcal/mol, ΔE 12.5 ± 0.6 kcal/mol  (loss of water)
→ CC(=O)CC=C(P)P.S: barrier 47.3 ± 0.6 kcal/mol, ΔE 9.8 ± 0.6 kcal/mol  (loss of hydrogen sulfide)
→ C[C@@]1(O)C[C@H](C(P)P)S1: barrier 58.5 ± 2.1 kcal/mol, ΔE -4.4 ± 0.6 kcal/mol